Calculated relative energies of isomers, kcal/mol (gas phase, no zero-point energy; best shapes found; ±0.8 kcal/mol)

CC[C@@]1(C=O)C=NO[C@]1(C)Cl < CC1(Cl)ONC=C1CCC=O ≈ C[C@]1(Cl)ON=C[C@]12CC[C@@H]2O
0.0, 8.1, 8.1